Isomers, calculated energies in kJ/mol (gas phase, no zero-point energy; best shapes found; ±3 kJ/mol)

| isomer | energy |
|---|---|
| CO[C@H]1C=N[C@H](Cl)O1 | 0 |
| CON1C=COC1Cl | 182 |
| CO[N+](/C=C\[O-])=C/Cl | 279 |

| isomer | energy |
|---|---|
| C#CC(=O)/N=C(/C)O | 0 |
| C#C/C(O)=N/C(C)=O | 3 |
| C#CC(=O)NC(=C)O | 34 |

| isomer | energy |
|---|---|
| C[C@]1(S)COCC[C@H]1S | 0 |
| C[C@]1(CS)OCC[C@H]1S | 11 |
| C/C(CS)=C(\S)CCO | 55 |
| C/C(=C\S)C(S)CCO | 60 |
| C=C(CS)C(S)CCO | 73 |
| CCOC(C)(C=S)CS | 85 |
| CC(CS)OCCC=S | 92 |

| isomer | energy |
|---|---|
| CC1(Cl)CCCC(=O)C1 | 0 |
| CC(C)(Cl)CCC=C=O | 106 |
| C[C@]1(Cl)C[C@H]2C[C@@]2(O)C1 | 114 |
| C=C(O)CCCC(=C)Cl | 145 |